[1,3] hydrogen shift, calculated (electronic energies, gas phase; closed-shell steps only; machine-learned potential)

(barrier, reaction energy; kJ/mol)
C=C=C(O)OPS>>C=CC(=O)OPS  150 ± 2  -179 ± 2
CN/C(C)=N/C(C)C>>C/N=C(\C)NC(C)C  187 ± 2  2 ± 2
CC(=O)CC(=O)C(C)=O>>CC(=O)/C=C(\O)C(C)=O  273 ± 2  -18 ± 2
CS(=O)(=O)CC(=O)C(=O)CS(C)(=O)=O>>C=S(=O)(O)CC(=O)C(=O)CS(C)(=O)=O  276 ± 4  201 ± 4
CC(=O)CCC(=O)C(=O)CC=O>>CC(=O)CCC(=O)/C(O)=C\C=O  282 ± 2  13 ± 2
CC(C)(F)C(=O)CCl>>CC(C)(F)/C(O)=C\Cl  284 ± 2  42 ± 2
CC(=O)CC(=O)C(=O)C[Si](C)(C)C>>CC(=O)/C=C(/O)C(=O)C[Si](C)(C)C  287 ± 4  53 ± 4
C=C1CN=C(C)N1>>CC1=NC(C)=NC1  288 ± 2  -29 ± 2
CS(=O)CC(=O)C(=O)COC(F)(F)F>>CS(=O)/C=C(/O)C(=O)COC(F)(F)F  292 ± 4  33 ± 4
NC1=CNC(=O)C1>>Nc1c[nH]c(O)c1  293 ± 2  40 ± 2
C/C=C(\C)C1(NC)CC1>>C/C=C(\C)C1([NH2+]C)[CH-]C1  294 ± 3  281 ± 3
C=C(C)CC(=O)C(C)=O>>C=C(C)/C=C(/O)C(C)=O  296 ± 2  21 ± 2
O=C(O)CCC(=O)C(=O)CCCl>>O=C(O)C/C=C(/O)C(=O)CCCl  297 ± 4  42 ± 4
CC(=O)C(=O)CC1CO1>>CC(=O)/C(O)=C/C1CO1  298 ± 2  0 ± 2
CC(=O)CCC(=O)C(=O)CS>>C=C(O)CCC(=O)C(=O)CS  301 ± 3  55 ± 3
NC(=O)CC(=O)C(=O)CC(F)(F)F>>NC(=O)/C=C(\O)C(=O)CC(F)(F)F  301 ± 4  -18 ± 4
CC(=O)C(=O)CBr>>CC(=O)/C(O)=C\Br  303 ± 2  24 ± 2
O=C(CS)C(=O)CBr>>O=C(CBr)/C(O)=C/S  306 ± 2  -3 ± 2
O=C(CBr)C(=O)CCCl>>O=C(CBr)/C(O)=C/CCl  307 ± 3  8 ± 3
C=C(C)CC(=O)C(=O)CN>>C=C(C)CC(=O)/C(O)=C\N  307 ± 3  -7 ± 3
NCC(=O)C(=O)CC(F)F>>NCC(=O)/C(O)=C/C(F)F  309 ± 3  10 ± 3
CC(=O)C(=O)CCO>>CC(=O)/C(O)=C\CO  310 ± 1  38 ± 1
CCCC(=O)C(=O)CBr>>CCCC(=O)/C(O)=C/Br  314 ± 3  8 ± 3
O=C(CBr)C(=O)CCCl>>O=C(CCCl)/C(O)=C/Br  317 ± 3  7 ± 3
CN1CC(O)C1=O>>CN1CC(O)=C1O  386 ± 2  142 ± 2